Calculated reactions, lowest barriers found (gas phase, no zero-point energy; relative to separate molecules; products apart, ions in contact; closed-shell steps only)

{
  "reactant": "N/C=C/Cl.NCOC(=O)F",
  "reactions_kj_mol": [
    {
      "product": "N=C[C@@H](Cl)[C@@](O)(F)OCN",
      "barrier": 102,
      "reaction_energy": -5,
      "error": 3,
      "type": "addition"
    },
    {
      "product": "N=C[C@@H](Cl)[C@](O)(F)OCN",
      "barrier": 179,
      "reaction_energy": -11,
      "error": 3,
      "type": "addition"
    },
    {
      "product": "NCC(Cl)NCOC(=O)F",
      "barrier": 280,
      "reaction_energy": -80,
      "error": 3,
      "type": "addition"
    }
  ]
}

---

{
  "reactant": "CN/C=C(\\Cl)NC",
  "reactions_kj_mol": [
    {
      "product": "CNC=C=[NH+]C.[Cl-]",
      "barrier": 122,
      "reaction_energy": 102,
      "error": 2,
      "type": "dissociation"
    },
    {
      "product": "CN[C]C(Cl)NC",
      "barrier": 243,
      "reaction_energy": 111,
      "error": 2,
      "type": "[1,2] hydrogen shift"
    },
    {
      "product": "C/N=C(\\Cl)CNC",
      "barrier": 264,
      "reaction_energy": -20,
      "error": 2,
      "type": "[1,3] hydrogen shift"
    }
  ]
}

---

{
  "reactant": "O=C(C=S)NC#CCS",
  "reactions_kj_mol": [
    {
      "product": "O/C(C=S)=N/C#CCS",
      "barrier": 194,
      "reaction_energy": 38,
      "error": 3,
      "type": "[1,3] hydrogen shift"
    },
    {
      "product": "O=C(C=S)[NH+]=C=CC[S-]",
      "barrier": 217,
      "reaction_energy": 136,
      "error": 9,
      "type": "[1,3] hydrogen shift"
    },
    {
      "product": "SCC#C/N=C1/OC1S",
      "barrier": 246,
      "reaction_energy": 154,
      "error": 3
    },
    {
      "product": "C=C=C=NC(=O)C=S.S",
      "barrier": 262,
      "reaction_energy": 135,
      "error": 3,
      "type": "loss of hydrogen sulfide"
    },
    {
      "product": "O=C(C=S)N=C=CCS",
      "barrier": 327,
      "reaction_energy": -7,
      "error": 3
    }
  ]
}

---

{
  "reactant": "C/C(Cl)=N/C/C=N/N",
  "reactions_kj_mol": [
    {
      "product": "C=C(Cl)N1CC1NN",
      "barrier": 252,
      "reaction_energy": 125,
      "error": 2
    },
    {
      "product": "C/C(Cl)=N/C=C/NN",
      "barrier": 256,
      "reaction_energy": 20,
      "error": 2,
      "type": "[1,3] hydrogen shift"
    },
    {
      "product": "C/C(Cl)=N/CC#N.N",
      "barrier": 257,
      "reaction_energy": -72,
      "error": 2,
      "type": "loss of ammonia"
    },
    {
      "product": "C[C@@H](Cl)N1C[C@@H]1N=N",
      "barrier": 294,
      "reaction_energy": 94,
      "error": 2
    },
    {
      "product": "C=C(Cl)NC/C=N/N",
      "barrier": 298,
      "reaction_energy": 38,
      "error": 2,
      "type": "[1,3] hydrogen shift"
    }
  ]
}

---

{
  "reactant": "C=C(O)C(N)C(C)=N",
  "reactions_kj_mol": [
    {
      "product": "C=C(N)C(N)C(C)=O",
      "barrier": 229,
      "reaction_energy": -30,
      "error": 2
    },
    {
      "product": "C=C(O)[C@@H]1N[C@@]1(C)N",
      "barrier": 230,
      "reaction_energy": 76,
      "error": 2
    },
    {
      "product": "C=C=C(N)C(C)=N.O",
      "barrier": 357,
      "reaction_energy": 117,
      "error": 2,
      "type": "loss of water"
    },
    {
      "product": "C=C=O.CC(=N)CN",
      "barrier": 393,
      "reaction_energy": 87,
      "error": 2,
      "type": "loss of ketene"
    },
    {
      "product": "C.C=C(O)C(N)C#N",
      "barrier": 448,
      "reaction_energy": 39,
      "error": 2,
      "type": "loss of methane"
    }
  ]
}

---

{
  "reactant": "C=C=C(SSC=C)C(=O)OC",
  "reactions_kj_mol": [
    {
      "product": "C=C(CC=S)C(=S)C(=O)OC",
      "barrier": 70,
      "reaction_energy": -41,
      "error": 3,
      "type": "[3,3] sigmatropic shift"
    },
    {
      "product": "C=C=S.C=CC(=S)C(=O)OC",
      "barrier": 187,
      "reaction_energy": 60,
      "error": 3
    },
    {
      "product": "C#C/C(SSC=C)=C(\\O)OC",
      "barrier": 214,
      "reaction_energy": 84,
      "error": 3,
      "type": "[1,5] hydrogen shift"
    }
  ]
}

---

{
  "reactant": "CN(N)C1C2=CCOC=C21",
  "reactions_kj_mol": [
    {
      "product": "C=CC1=C(C=O)C1N(C)N",
      "barrier": 58,
      "reaction_energy": -79,
      "error": 3,
      "type": "ring opening"
    },
    {
      "product": "NN1C[C@@H]2OCCC3=C2[C@H]31",
      "barrier": 236,
      "reaction_energy": -32,
      "error": 3
    },
    {
      "product": "C1=C2C=C2COC1.CN=N",
      "barrier": 258,
      "reaction_energy": 104,
      "error": 3
    },
    {
      "product": "CN(N)C1=C=COCC=C1",
      "barrier": 304,
      "reaction_energy": -101,
      "error": 3
    },
    {
      "product": "C=NC1C2=CCOC=C21.N",
      "barrier": 316,
      "reaction_energy": -33,
      "error": 3,
      "type": "loss of ammonia"
    },
    {
      "product": "CN(N)C1=C=CCOC=C1",
      "barrier": 320,
      "reaction_energy": -105,
      "error": 3
    }
  ]
}

---

{
  "reactant": "CCC(C)(C=C(C)C)SF",
  "reactions_kj_mol": [
    {
      "product": "C/C=C(\\C)C=C(C)C.FS",
      "barrier": 251,
      "reaction_energy": 107,
      "error": 9
    },
    {
      "product": "C/C(=C/C(C)C)SF.C=C",
      "barrier": 266,
      "reaction_energy": 114,
      "error": 3,
      "type": "loss of ethylene"
    },
    {
      "product": "C.C=C(C)/C=C(/CC)SF",
      "barrier": 339,
      "reaction_energy": 79,
      "error": 9,
      "type": "loss of methane"
    }
  ]
}

---

{
  "reactant": "C=CC(BCO)CC",
  "reactions_kj_mol": [
    {
      "product": "CC[C@@H]1B[C@H]1CCO",
      "barrier": 219,
      "reaction_energy": 77,
      "error": 2
    },
    {
      "product": "C/C=C/BCO.C=C",
      "barrier": 227,
      "reaction_energy": 85,
      "error": 2,
      "type": "loss of ethylene"
    },
    {
      "product": "CC[C@@H]1BCO[C@@H]1C",
      "barrier": 234,
      "reaction_energy": -43,
      "error": 2
    },
    {
      "product": "CC[C@@H]1BCO[C@H]1C",
      "barrier": 236,
      "reaction_energy": -48,
      "error": 2
    },
    {
      "product": "CCC1BCOCC1",
      "barrier": 281,
      "reaction_energy": -40,
      "error": 2
    }
  ]
}

---

{
  "reactant": "CC/C(C)=N/C(C)C",
  "reactions_kj_mol": [
    {
      "product": "C/C=C(\\C)NC(C)C",
      "barrier": 272,
      "reaction_energy": 20,
      "error": 2,
      "type": "[1,3] hydrogen shift"
    },
    {
      "product": "C.C=C(CC)/N=C/C",
      "barrier": 322,
      "reaction_energy": 83,
      "error": 2,
      "type": "loss of methane"
    },
    {
      "product": "C.C=C(CC)/N=C\\C",
      "barrier": 350,
      "reaction_energy": 93,
      "error": 2,
      "type": "loss of methane"
    },
    {
      "product": "C.CCC#[N+][C-](C)C",
      "barrier": 365,
      "reaction_energy": 200,
      "error": 2,
      "type": "loss of methane"
    },
    {
      "product": "C/C=N/C(C)C.C=C",
      "barrier": 372,
      "reaction_energy": 114,
      "error": 9,
      "type": "loss of ethylene"
    }
  ]
}

---

{
  "reactant": "S=C(Cl)C(Cl)CCl",
  "reactions_kj_mol": [
    {
      "product": "Cl.S=C=C(Cl)CCl",
      "barrier": 222,
      "reaction_energy": 97,
      "error": 2,
      "type": "loss of hydrogen chloride"
    },
    {
      "product": "ClCC1SC1(Cl)Cl",
      "barrier": 234,
      "reaction_energy": 21,
      "error": 2
    },
    {
      "product": "ClC/C=C(\\Cl)SCl",
      "barrier": 240,
      "reaction_energy": 26,
      "error": 9,
      "type": "[1,3] shift of a group"
    },
    {
      "product": "S/C(Cl)=C(/Cl)CCl",
      "barrier": 243,
      "reaction_energy": 16,
      "error": 2,
      "type": "[1,3] hydrogen shift"
    },
    {
      "product": "Cl.S=C(Cl)/C=C/Cl",
      "barrier": 260,
      "reaction_energy": 49,
      "error": 2,
      "type": "loss of hydrogen chloride"
    },
    {
      "product": "C=C(Cl)C(=S)Cl.Cl",
      "barrier": 266,
      "reaction_energy": 63,
      "error": 2,
      "type": "loss of hydrogen chloride"
    }
  ]
}

---

{
  "reactant": "CC/N=C1/CCS1",
  "reactions_kj_mol": [
    {
      "product": "CCN1[C]CCS1",
      "barrier": 204,
      "reaction_energy": 129,
      "error": 2,
      "type": "[1,2] shift of a group"
    },
    {
      "product": "C=C.CCN=C=S",
      "barrier": 262,
      "reaction_energy": 57,
      "error": 2,
      "type": "retro-[2+2] cycloaddition"
    },
    {
      "product": "CC/N=C/CC=S",
      "barrier": 310,
      "reaction_energy": 49,
      "error": 2
    },
    {
      "product": "CCNC1=CCS1",
      "barrier": 343,
      "reaction_energy": 50,
      "error": 2,
      "type": "[1,3] hydrogen shift"
    }
  ]
}